Calculated reactions, lowest barriers found (electronic energies, gas phase; reactants and products apart; closed-shell steps only; ±0.5 kcal/mol)

reactant: NN.O=CCCF
product: NNC(O)CCF
barrier: 26.7 kcal/mol
reaction energy: -17.3 kcal/mol

reactant: NN.O=CCCF
product: CCF.NNC=O
barrier: 60.8 kcal/mol
reaction energy: -18.1 kcal/mol

reactant: CSCC=O.NN
product: CSCC(O)NN
barrier: 27.3 kcal/mol
reaction energy: -15.1 kcal/mol

reactant: CSCC=O.NN
product: CSC.NNC=O
barrier: 62.5 kcal/mol
reaction energy: -15.8 kcal/mol

reactant: C=CCC=O.NN
product: C=CCC(O)NN
barrier: 27.1 kcal/mol
reaction energy: -16.8 kcal/mol

reactant: C=CCC=O.NN
product: C=CC.NNC=O
barrier: 63.8 kcal/mol
reaction energy: -17.8 kcal/mol

reactant: CC(=O)OCC=O.NN
product: CC(=O)OCC(O)NN
barrier: 25.1 kcal/mol
reaction energy: -19.0 kcal/mol

reactant: CC(=O)OCC=O.NN
product: CC(=O)NN.O=CCO
barrier: 37.1 kcal/mol
reaction energy: -6.3 kcal/mol

reactant: CC(=O)OCC=O.NN
product: CC(O)(NN)OCC=O
barrier: 37.4 kcal/mol
reaction energy: +0.3 kcal/mol

reactant: CS(=O)(=O)CC=O.NN
product: CS(=O)(=O)CC(O)NN
barrier: 18.8 kcal/mol
reaction energy: -18.5 kcal/mol

reactant: COCC(C)=O.NN
product: CC(=O)NN.COC
barrier: 61.1 kcal/mol
reaction energy: -15.2 kcal/mol

reactant: COCC(C)=O.NN
product: C.COCC(=O)NN
barrier: 66.6 kcal/mol
reaction energy: -19.7 kcal/mol

reactant: CC(=O)OC(F)(F)F.NN
product: CC(O)(NN)OC(F)(F)F
barrier: 33.0 kcal/mol
reaction energy: -6.7 kcal/mol

reactant: CC(=O)F.NN
product: CC(=O)NN.F
barrier: 16.5 kcal/mol
reaction energy: -11.9 kcal/mol

reactant: CC(=O)F.NN
product: CC(O)(F)NN
barrier: 29.6 kcal/mol
reaction energy: -8.8 kcal/mol

reactant: CC(=O)F.NN
product: C.NNC(=O)F
barrier: 73.3 kcal/mol
reaction energy: -12.0 kcal/mol

reactant: CC(=O)C(=O)O.NN
product: CC(O)(NN)C(=O)O
barrier: 26.8 kcal/mol
reaction energy: -14.5 kcal/mol

reactant: CC(=O)C(=O)O.NN
product: CC=O.NN.O=C=O
barrier: 38.9 kcal/mol
reaction energy: -4.3 kcal/mol

reactant: CC(=O)C(=O)O.NN
product: CC(=O)NN.O=CO
barrier: 49.6 kcal/mol
reaction energy: -15.3 kcal/mol

reactant: CC=O.[N-]=[N+]=N
product: CC(O)N=[N+]=[N-]
barrier: 21.0 kcal/mol
reaction energy: -13.0 kcal/mol

reactant: CC=O.[N-]=[N+]=N
product: CC1NN=NO1
barrier: 24.9 kcal/mol
reaction energy: +5.2 kcal/mol

reactant: CC=O.[N-]=[N+]=N
product: C=CO.[N-]=[N+]=N
barrier: 33.0 kcal/mol
reaction energy: +9.3 kcal/mol

reactant: CC=O.[N-]=[N+]=N
product: CC1N=NNO1
barrier: 37.2 kcal/mol
reaction energy: +16.9 kcal/mol

reactant: CC(=O)NCC=O.[N-]=[N+]=N
product: CC(O)(N=[N+]=[N-])NCC=O
barrier: 23.1 kcal/mol
reaction energy: +4.8 kcal/mol

reactant: CC(=O)NCC=O.[N-]=[N+]=N
product: CC(=O)NCC1NN=NO1
barrier: 25.8 kcal/mol
reaction energy: +3.1 kcal/mol

reactant: CC(=O)NCC=O.[N-]=[N+]=N
product: CC1(NCC=O)N=NNO1
barrier: 50.0 kcal/mol
reaction energy: +33.7 kcal/mol

reactant: Br.O=CC[SiH3]
product: OC(Br)C[SiH3]
barrier: 11.0 kcal/mol
reaction energy: -11.4 kcal/mol